Loss of carbon monoxide, calculated barrier and reaction energy (gas phase, electronic energies; products apart; closed-shell steps only; machine-learned potential)

barrier, reaction energy in kcal/mol
CSC(=O)CC=O → C=C(O)SC.[C-]#[O+]: 47.4 ± 0.5, 19.2 ± 0.5
CN(C)CC(=O)SCCO → CN(C)CSCCO.[C-]#[O+]: 60.8 ± 0.7, 14.8 ± 0.7
CSC(=O)CN(C)C → CSCN(C)C.[C-]#[O+]: 66.9 ± 0.6, 15.8 ± 0.6
CSC(=O)CC#N → CSCC#N.[C-]#[O+]: 82.1 ± 2.1, 12.3 ± 0.5
CCSC(=O)CC#N → CCSCC#N.[C-]#[O+]: 82.2 ± 2.1, 12.1 ± 0.6
COCC(=O)SCC(C)C → COCSCC(C)C.[C-]#[O+]: 83.0 ± 0.9, 13.5 ± 0.7
NC(=O)CSC(=O)CC1CC1 → NC(=O)CSCC1CC1.[C-]#[O+]: 90.5 ± 0.8, 13.9 ± 0.8
CSC(=O)CC(F)(F)F → CSCC(F)(F)F.[C-]#[O+]: 91.0 ± 2.1, 11.8 ± 0.6
COCCC(=O)SCC(N)=O → COCCSCC(N)=O.[C-]#[O+]: 95.2 ± 2.1, 16.8 ± 0.8
COC(=O)CSC(=O)CCC(=O)O → COC(=O)CSC(=O)CCO.[C-]#[O+]: 113.9 ± 0.9, 30.0 ± 0.9